Computed reactions, easiest found (gas phase, electronic energies; products apart; closed-shell steps only; from a machine-learned potential)

CBCCC(=S)CC
1. CBC/C=C(/S)CC; Ea = 2.54 ± 0.03 eV, reaction energy 0.06 ± 0.02 eV  ([1,3] hydrogen shift)
2. CBCC/C(S)=C/C; Ea = 2.71 ± 0.02 eV, reaction energy 0.08 ± 0.02 eV  ([1,3] hydrogen shift)
3. B=C.CCC(=S)CC; Ea = 2.80 ± 0.02 eV, reaction energy 2.08 ± 0.02 eV
4. C=C.CBCCC=S; Ea = 3.01 ± 0.09 eV, reaction energy 1.32 ± 0.02 eV  (loss of ethylene)

C=C1[C@H](CCCC)[BH2-][NH2+][C@H]1C
1. BNC(C)C(=C)CCCCC; Ea = 2.57 ± 0.03 eV, reaction energy -0.41 ± 0.03 eV
2. CC[C@@H]1C[C@H]2[C@@H]([BH2-][NH2+][C@H]2C)C1; Ea = 4.76 ± 0.04 eV, reaction energy -0.39 ± 0.03 eV

CN(C)CCP(C)(C)=O
1. C=P(C)(O)CCN(C)C; Ea = 2.49 ± 0.03 eV, reaction energy 1.46 ± 0.03 eV  ([1,3] hydrogen shift)
2. COP1(C)(C)CCN1C; Ea = 4.17 ± 0.03 eV, reaction energy 1.57 ± 0.03 eV
3. C.C=[P+]([O-])CCN(C)C; Ea = 4.20 ± 0.03 eV, reaction energy 1.87 ± 0.03 eV  (loss of methane)

O=CCCOc1ccccc1
1. C=CC=O.O=C1C=CC=CC1; Ea = 2.44 ± 0.02 eV, reaction energy 1.39 ± 0.02 eV
2. C=CC=O.Oc1ccccc1; Ea = 2.54 ± 0.02 eV, reaction energy 0.57 ± 0.02 eV
3. C1=C[C@H]2OC=CCO[C@@H]2C=C1; Ea = 3.04 ± 0.02 eV, reaction energy 1.73 ± 0.02 eV
4. C1=C[C@H]2O[C@@H]3CCOC2=C[C@H]13; Ea = 3.13 ± 0.02 eV, reaction energy 2.64 ± 0.02 eV
5. O=C[C@H]1COC2=CCC=C[C@H]21; Ea = 4.05 ± 0.02 eV, reaction energy 0.80 ± 0.02 eV
6. O=CCC=O.c1ccccc1; Ea = 4.62 ± 0.03 eV, reaction energy 0.45 ± 0.02 eV
7. O=CCCOC1=C=CC=CC1; Ea = 4.90 ± 0.02 eV, reaction energy 3.08 ± 0.02 eV